Isomers by computed energy, kcal/mol (gas phase, no zero-point energy; best shapes found; machine-learned potential, ±0.5 kcal/mol)

CC(=[NH2+])Oc1ccccc1 < CC(=N)/[O+]=C1/C=CC=CC1 < CC(=N)[OH+]c1ccccc1
0, 36, 43

---

CC(CBr)C(=O)Br < CCC(Br)C(=O)Br < CC/C(Br)=C(/O)Br < CC/C(Br)=C(\O)Br
0, 2, 19, 21